Calculated barriers (gas phase, electronic energies; relative to the pair in contact; closed-shell steps only)

reaction, barrier (kcal/mol)
C=[N+]([O-])[O-].O=C(Cl)Cc1ccco1 -> C=[N+]([O-])O.[O-]/C(Cl)=C/c1ccco1 | 7 ± 1
C=[N+]([O-])[O-].O=C(Cl)Cc1ccco1 -> C[N+](=O)[O-].O=C(Cl)Cc1[c-]cco1 | 29 ± 1
C=[N+]([O-])[O-].O=C(Cl)Cc1ccco1 -> C=C1OC=CC1C[N+](=O)[O-].[C-]#[O+].[Cl-] | 31 ± 1
C=[N+]([O-])[O-].O=C(Cl)Cc1ccco1 -> O=C(Cl)C/C([O-])=C/C=C/C[N+](=O)[O-] | 44 ± 1
C#C/C=C(/[O-])F.F -> [CH-]=C(F)CC(=O)F | 35 ± 1
CP(C)C1C[NH2+]1.N -> CP(C)C(N)C[NH3+] | 49 ± 1
C1=C/C(=C2/CC=CO2)[O+]=C1.O -> OC1CO/C(=C2\C=CC=[O+]2)C1 | 62 ± 1
C1=C/C(=C2/CC=CO2)[O+]=C1.O -> O[C@@H]1C=[O+][C@@H](c2ccco2)C1 | 92 ± 2
C=[N+]([O-])[O-].NC[N+](=O)[O-] -> C=O.NCN=O.O=N[O-] | 29 ± 2
C=[N+]([O-])[O-].NC[N+](=O)[O-] -> NCN=O.O=[N+]([O-])C[O-] | 30 ± 2
C=[N+]([O-])[O-].NC[N+](=O)[O-] -> NC[N+](=O)O.[C-]#[N+][O-].[OH-] | 103 ± 2